Calculated barriers (gas phase, no zero-point energy; from a machine-learned potential)

Start: C=CC(Cl)(CC)C(C)=O
- C=C/C(=C/C)C(C)=O.Cl: activation energy 224 ± 3 kJ/mol  (loss of hydrogen chloride)
- C/C=C(\Cl)C(C)=O.C=C: activation energy 242 ± 3 kJ/mol  (loss of ethylene)
- C=C=C(CC)C(C)=O.Cl: activation energy 270 ± 3 kJ/mol  (loss of hydrogen chloride)
- C=CC(Cl)(CC)C(=C)O: activation energy 304 ± 3 kJ/mol  ([1,3] hydrogen shift)
- C/C=C(/Cl)CC.C=C=O: activation energy 307 ± 3 kJ/mol  (loss of ketene)
- C#C.CC/C(Cl)=C(/C)O: activation energy 312 ± 3 kJ/mol  (loss of acetylene)
- CCC1(Cl)CCCC1=O: activation energy 313 ± 9 kJ/mol

---

Start: CC(CC#CON)OCS
- C=S.CC(O)CC#CON: activation energy 159 ± 3 kJ/mol
- CC1CC=C(ON)SCO1: activation energy 229 ± 9 kJ/mol
- CC(C/C=C1/NO1)OCS: activation energy 298 ± 9 kJ/mol